Computed reactions, easiest found (gas phase, no zero-point energy; reactants and products apart; closed-shell steps only; from a machine-learned potential)

Reactions of N=C=C1CN1.O=C=C(Br)C=O
→ O=CN/C(OC#CBr)=C1\CN1: ΔE 4.2 ± 0.8 kcal/mol, barrier 41.3 ± 0.8 kcal/mol


Reactions of CSCN=C(C)C
→ C=NC(C)C.C=S: ΔE 30.4 ± 0.5 kcal/mol, barrier 46.9 ± 0.5 kcal/mol
→ C=C(C)NCSC: ΔE 2.9 ± 0.5 kcal/mol, barrier 64.0 ± 0.5 kcal/mol  ([1,3] hydrogen shift)
→ C=C(C)/N=C\SC.[H][H]: ΔE 32.4 ± 0.5 kcal/mol, barrier 69.9 ± 0.5 kcal/mol  (loss of hydrogen)


Reactions of NC1=CNC=C=C1
→ C#C/C=C(/N)C=N: ΔE -6.0 ± 0.5 kcal/mol, barrier 27.5 ± 0.5 kcal/mol  (ring opening)
→ Nc1cc[c-][nH+]c1: ΔE -13.6 ± 0.5 kcal/mol, barrier 63.1 ± 0.6 kcal/mol  ([1,2] hydrogen shift)
→ N=C1[C@H]2C=CN[C@@H]12: ΔE 1.8 ± 0.5 kcal/mol, barrier 89.5 ± 0.6 kcal/mol


Reactions of C/C=C(\O)NO.O=C1C=NOC1
→ CCC(O)(NO)Oc1cnoc1: ΔE -26.7 ± 0.8 kcal/mol, barrier 21.6 ± 0.8 kcal/mol  (addition)


Reactions of CC1=CN[C@@H](C)[C@@H]1CF
→ C[C-]1[NH+]=C[C@H](C)[C@H]1CF: ΔE 33.3 ± 0.6 kcal/mol, barrier 61.1 ± 0.6 kcal/mol  (hydrogen shift)
→ C=C1C(C)=CNC1C.F: ΔE 6.7 ± 0.6 kcal/mol, barrier 62.6 ± 0.7 kcal/mol  (loss of hydrogen fluoride)
→ C=CC(CF)/C(C)=C\N: ΔE 16.1 ± 0.6 kcal/mol, barrier 72.0 ± 0.6 kcal/mol
→ C[C@@H]1[C@H](CF)[C@@]1(C)C=N: ΔE 17.9 ± 0.6 kcal/mol, barrier 72.1 ± 2.1 kcal/mol  ([1,3] shift of a group)
→ C=C[C@H](CF)[C@H](C)C=N: ΔE 17.2 ± 0.6 kcal/mol, barrier 73.1 ± 0.6 kcal/mol
→ C.CC1=CN=CC1CF: ΔE 15.4 ± 0.6 kcal/mol, barrier 84.2 ± 2.1 kcal/mol  (loss of methane)
→ C.Cc1c[nH]cc1CF: ΔE -1.9 ± 0.6 kcal/mol, barrier 84.3 ± 2.1 kcal/mol  (loss of methane)


Reactions of O=C=C1CCS1.SCC1=NS1
→ O/C(SCC1=NS1)=C1\CCS1: ΔE -27.9 ± 0.8 kcal/mol, barrier 28.4 ± 0.8 kcal/mol  (addition)
→ O=CC1(N2S/C2=C\S)CCS1: ΔE -25.9 ± 0.8 kcal/mol, barrier 39.5 ± 2.1 kcal/mol  (addition)


Reactions of N/C(F)=C\C=S.NCC(Br)CCl
→ N[C@@](F)(CC=S)NC[C@@H](Br)CCl: ΔE -9.1 ± 0.8 kcal/mol, barrier 53.6 ± 0.9 kcal/mol  (addition)


Reactions of C[C@@H]1C[C@H]([C@@H](N)CN)S1
→ CC1CCS1.N=CCN: ΔE 21.6 ± 0.6 kcal/mol, barrier 102.1 ± 0.6 kcal/mol